Dissociation, calculated reaction energy (gas phase, electronic energies; products in contact; closed-shell steps only)

(reaction energy; kcal/mol)
N#C[CH-]C(N)C#N | N#C/C=C\N.[C-]#N | -15.8 ± 0.5
C=C(CC)C(C)(N)Br | C=C(CC)C(C)=[NH2+].[Br-] | +3.3 ± 0.6
CC(N)C(=O)N=S | CC=[NH2+].O=C=N[S-] | +9.0 ± 2.1
CNC(Cl)CCS | C/[NH+]=C/CCS.[Cl-] | +7.9 ± 0.5
S=C(Cl)/N=C1/[C@H]2C[C@@H]12 | [Cl-].[S+]#C/N=C1/[C@H]2C[C@@H]12 | +17.9 ± 0.6
OCC(C=[OH+])C(F)F | C=[OH+].O/C=C/C(F)F | +22.7 ± 0.6
CS[C@@]1(O)C(=O)[C@@H]1C | CC1C(=O)C1=[OH+].C[S-] | +60.8 ± 2.1